Calculated reaction path (gas phase, no zero-point energy; ±0.6 kcal/mol)

C=NC1=NC/C1=C\C → C=NC(=C=CC)N=C (ring opening)

Reactant (Å):
C -0.2 0.7 3.3
N 0.5 0.3 2.3
C -0.1 -0.3 1.2
N -1.0 -1.2 1.2
C -1.0 -1.2 -0.3
C 0.1 -0.1 -0.2
C 0.8 0.6 -1.1
C 0.7 0.4 -2.6
H -1.3 0.5 3.2
H 0.2 1.1 4.1
H -0.8 -2.2 -0.7
H -2.0 -0.9 -0.7
H 1.5 1.3 -0.7
H 1.7 0.2 -3.0
H 0.5 1.4 -3.0
H -0.0 -0.3 -2.9

Transition state (Å), 42.9 kcal/mol above it:
C -0.6 0.6 3.2
N -0.0 0.9 2.1
C -0.2 0.0 1.1
N -0.8 -1.2 1.2
C -1.2 -1.4 -0.1
C 0.2 0.2 -0.2
C 1.1 0.5 -1.1
C 1.0 0.5 -2.6
H -1.3 -0.2 3.3
H -0.5 1.3 4.1
H -1.2 -2.4 -0.5
H -1.9 -0.7 -0.6
H 2.1 0.7 -0.7
H 1.6 -0.2 -3.1
H 1.2 1.5 -3.0
H -0.1 0.3 -2.9

Product (Å), at +14.6 kcal/mol:
C -1.0 0.5 3.0
N -0.3 0.9 1.9
C -0.1 -0.1 0.9
N -0.6 -1.4 1.1
C -1.0 -2.0 0.1
C 0.6 0.3 -0.1
C 1.4 0.6 -1.1
C 0.9 1.1 -2.4
H -1.4 -0.5 3.1
H -1.1 1.3 3.7
H -1.4 -3.0 0.2
H -1.1 -1.6 -0.9
H 2.4 0.4 -1.0
H 1.2 0.5 -3.3
H 1.3 2.1 -2.6
H -0.2 1.3 -2.4

Bond lengths, start to saddle to product (Å; atoms in order): C5–C6 1.52, 2.12, 2.82